Isomers, calculated energies in kcal/mol (electronic energies, gas phase; best shapes found; machine-learned potential, ±0.7 kcal/mol)

| isomer | energy |
|---|---|
| C#C[C@]1(C)CC=C([SiH3])[C@@H]1O | 0.0 |
| C=C=C(C)C/C=C(/[SiH3])C=O | 7.1 |
| C#CC(C)C/C=C(/[SiH3])C=O | 8.7 |
| C#CC(C)(C=O)C/C=C/[SiH3] | 11.8 |
| C#C[C@]1(C)CC[C@]2([SiH3])O[C@H]12 | 13.1 |

---

| isomer | energy |
|---|---|
| CS/C(=C/C(C)=O)CC(C)S | 0.0 |
| CS/C(=C/C(C)=O)SC(C)C | 3.3 |
| CS[C@]1(/C=C(/C)O)C[C@H](C)S1 | 7.8 |